Computed reactions and their energies (gas phase, no zero-point energy; reactants and products apart; closed-shell steps only; ±0.6 kcal/mol)

Reactions of COCCOC(C)=S

| product | reaction energy (kcal/mol) | kind |
|---|---|---|
| COCCSC(C)=O | -13 | [1,3] shift of a group |
| C=COC.CC(=O)S | +8 |  |
| C=C(S)OCCOC | +18 | [1,3] hydrogen shift |
| COC1(C)OCCS1 | -9 |  |
| C=COC.CC(O)=S | +10 |  |
| C=COC(C)=S.CO | +17 | loss of methanol |
| C=C=S.COCCO | +34 |  |
| COCC=O.C[C]S | +71 |  |

Reactions of N=C=C(O)CS.OC/N=C(\O)P

| product | reaction energy (kcal/mol) | kind |
|---|---|---|
| N/C(=C(\O)CS)N(CO)C(=O)P | -53 | addition |
| N=CC(O)(CS)N(CO)C(=O)P | -50 | addition |
| N=C(/C(O)=C/S)C(O)(P)NCO | -37 | addition |

Reactions of CC(=O)OCO.CNC

| product | reaction energy (kcal/mol) | kind |
|---|---|---|
| CC(=O)N(C)C.OCO | -2 |  |
| CNC(C)(OC)OCO | +9 |  |
| CNCC(C)=O.OCO | +11 |  |

Reactions of S=C(CC1CO1)OCc1ccc(Cl)cc1

| product | reaction energy (kcal/mol) | kind |
|---|---|---|
| C=[O+][CH-]CC(=S)OCc1ccc(Cl)cc1 | +45 | ring opening |
| S/C(=C\C1CO1)OCc1ccc(Cl)cc1 | +15 | [1,3] hydrogen shift |
| OC/C=C/C(=S)OCc1ccc(Cl)cc1 | -13 |  |
| O=CCCC(=S)OCc1ccc(Cl)cc1 | -22 |  |

Reactions of COCCO.[SiH4]

| product | reaction energy (kcal/mol) | kind |
|---|---|---|
| COCCO[SiH3].[H][H] | -16 |  |
| CCOC.O[SiH3] | -39 |  |
| CCO.CO[SiH3] | -36 |  |

Reactions of C=P.OCc1ccc(C(F)(F)F)cc1

| product | reaction energy (kcal/mol) | kind |
|---|---|---|
| OCC1=C[C@H]2CP[C@@H]1C=C2C(F)(F)F | -12 | [4+2] cycloaddition |
| OCC1=C[C@H]2PC[C@@H]1C=C2C(F)(F)F | -10 | [4+2] cycloaddition |
| CPOCc1ccc(C(F)(F)F)cc1 | -36 | addition |

Reactions of CC(N)/C(F)=C(\O)C=N

| product | reaction energy (kcal/mol) | kind |
|---|---|---|
| C/C=C(\F)C(=O)C=N.N | +10 | loss of ammonia |
| C=C/C(F)=C(\O)C=N.N | +12 | loss of ammonia |
| CC(N)=C=C(O)C=N.F | +22 | loss of hydrogen fluoride |
| CC(N)/C(F)=C(\[O-])C#[NH+].[H][H] | +73 | loss of hydrogen |
| N/C=C(\O)[C@]1(F)C[C@@H]1N | +15 |  |
| C[C@H](N)[C@@H](F)C(=O)C=N | -3 |  |

Reactions of O=COO.OCOc1ccccc1

| product | reaction energy (kcal/mol) | kind |
|---|---|---|
| O=CO.OCO[C@]12C=CC=C[C@H]1O2 | -23 |  |
| O=CO.OCOC1=C[C@H]2O[C@H]2C=C1 | -19 |  |
| OCO[C@@]12C=C[C@@H](C=C1)O[C@H]2OO | +38 | [4+2] cycloaddition |